Computed reactions and their energies (electronic energies, gas phase; reactants and products apart; from a machine-learned potential, ±4 kJ/mol)

Start: NC(=S)C1=CS1.O[C@@H]1C[C@]1(F)Br
1. N=C1SC12CS2.O[C@@H]1C[C@]1(F)Br; ΔE = -15 kJ/mol
2. NC(=S)[C@@H]1S[C@H]1O[C@@H]1C[C@]1(F)Br; ΔE = -197 kJ/mol